Loss of acetylene, calculated (gas phase, electronic energies; products apart; closed-shell steps only; machine-learned potential, ±0.6 kcal/mol)

(barrier, reaction energy; kcal/mol)
C=C[C@@H]1N=CO[C@H]1C → C#C.CC1C=NCO1: 81.6, 47.7
C=COC(=C)C(Cl)CO → C#C.CC(=O)C(Cl)CO: 59.9, 18.5
C=CNC(=O)B(C)CC → C#C.CCB(C)C(=N)O: 73.7, 46.0
C=CC(N)C(=O)SCO → C#C.N/C=C(/O)SCO: 75.1, 55.6
C=CC/C(C)=N\C → C#C.C=C(C)NC: 74.0, 39.6